Computed barriers and reaction energies (gas phase, electronic energies; products apart; machine-learned potential)

CC(C)=CC([NH2:1])[SH:2] → CC(C)=CC([NH3+:1])[S-:2] ([1,3] hydrogen shift): broken S2-H3; formed N1-H3; Ea = 130 ± 2 kJ/mol   ΔE = 88 ± 2 kJ/mol

C[C:1](C)=C[CH:2](N)[SH:3] → C[C:1](C)(/C=[CH:2]/N)[SH:3] ([1,3] shift of a group): broken C2-S3; formed C1-S3; Ea = 144 ± 2 kJ/mol   ΔE = -12 ± 2 kJ/mol

CC(C)=C[CH:1]([NH2:2])[SH:3] → CC(C)=C[CH:1]=[NH:2].[SH2:3] (loss of hydrogen sulfide): broken C1-S3, N2-H4; formed S3-H4; Ea = 146 ± 2 kJ/mol   ΔE = 50 ± 2 kJ/mol

CC(=C[CH:2](N)[SH:3])[CH3:1] → CC(/C=[CH:2]/N)=[CH2:1].[SH2:3] (loss of hydrogen sulfide): broken C1-H4, C2-S3; formed S3-H4; Ea = 153 ± 2 kJ/mol   ΔE = 57 ± 2 kJ/mol

CC(=C[CH:2](S)[NH2:3])[CH3:1] → CC(/C=[CH:2]/S)=[CH2:1].[NH3:3] (loss of ammonia): broken C1-H4, C2-N3; formed N3-H4; Ea = 223 ± 2 kJ/mol   ΔE = 48 ± 2 kJ/mol

C[C:1](C)=[CH:2]C(N)[SH:3] → C[CH:1](C)[C@@H:2]1[C@@H](N)[S:3]1 (rearrangement): broken S3-H4; formed C1-H4, C2-S3; Ea = 238 ± 2 kJ/mol   ΔE = -20 ± 2 kJ/mol

---

S=C1CSC2=C[CH:1]1[O:2]2 → S=C1CSC(=[O:2])C=[CH:1]1 (ring opening): broken C1-O2; Ea = 68 ± 2 kJ/mol   ΔE = -307 ± 2 kJ/mol

S=C1CS[C:1]2=[CH:2][CH:3]1[O:4]2 → S=C(CS[C:1]#[CH:2])[CH:3]=[O:4] (rearrangement): broken C1-O4, C2-C3; Ea = 157 ± 2 kJ/mol   ΔE = -105 ± 2 kJ/mol

S=[C:1]1[CH2:2][S:3]C2=C[CH:4]1O2 → C1=[CH:4]OC1=[S:3].S=[C:1]=[CH2:2] (retro-[4+2] cycloaddition): broken C1-C4, C2-S3; Ea = 159 ± 3 kJ/mol   ΔE = 13 ± 3 kJ/mol

S=C1C2C=[C:2](S[CH2:1]1)[O:3]2 → [S-]C1=[CH:1][S+]=[C:2]=CC1[OH:3] (rearrangement): broken C1-H4, C2-O3; formed O3-H4; Ea = 221 ± 2 kJ/mol   ΔE = -35 ± 9 kJ/mol

C1=C2OC1C(=[S:1])[CH2:2]S2 → C1=C2OC1C([SH:1])=[CH:2]S2 ([1,3] hydrogen shift): broken C2-H3; formed S1-H3; Ea = 236 ± 2 kJ/mol   ΔE = 27 ± 2 kJ/mol

---

C=[C:1]=C[CH:2](C)[O:3][CH:4](C)C → C=[CH:1]/C=[CH:2]/C.C[C:4](C)=[O:3] (loss of acetone): broken C2-O3, C4-H5; formed C1-H5; Ea = 178 ± 2 kJ/mol   ΔE = -55 ± 2 kJ/mol

CC(C)O[CH:3]([CH:2]=C=[CH2:1])[CH3:4] → C([CH3:1])#[CH:2].CC(C)O[CH:3]=[CH2:4] (fragmentation): broken C2-C3, C4-H5; formed C1-H5; Ea = 265 ± 2 kJ/mol   ΔE = 95 ± 2 kJ/mol

CC(C)[O:3][CH:2](C)C=C=[CH2:1] → C/[CH:2]=C\C#[CH:1].CC(C)[OH:3] (fragmentation): broken C1-H4, C2-O3; formed O3-H4; Ea = 281 ± 2 kJ/mol   ΔE = 63 ± 2 kJ/mol

C=C=C[CH:1]([CH3:2])[O:3]C(C)C → C=C=C[CH:1]=[CH2:2].CC(C)[OH:3] (fragmentation): broken C1-O3, C2-H4; formed O3-H4; Ea = 286 ± 2 kJ/mol   ΔE = 65 ± 2 kJ/mol

C=C=CC(C)[O:1][CH:2](C)[CH3:3] → C=C=CC(C)[OH:1].C[CH:2]=[CH2:3] (loss of propene): broken O1-C2, C3-H4; formed O1-H4; Ea = 292 ± 2 kJ/mol   ΔE = 80 ± 2 kJ/mol

---

O/C(=C(\[SiH3])[CH:2](O)[F:3])[NH2:1] → OC(/C([SiH3])=[CH:2]/O)=[NH:1].[FH:3] (loss of hydrogen fluoride): broken N1-H4, C2-F3; formed F3-H4; Ea = 93 ± 2 kJ/mol   ΔE = 42 ± 2 kJ/mol

N/C(O)=C(/[SiH3])[CH:1]([OH:2])[F:3] → N/C(O)=C(/[SiH3])[CH:1]=[O:2].[FH:3] (loss of hydrogen fluoride): broken C1-F3, O2-H4; formed F3-H4; Ea = 131 ± 2 kJ/mol   ΔE = -5 ± 2 kJ/mol

N/C([OH:1])=[C:2](/[SiH3])C(O)F → NC(=[O:1])[C@@H:2]([SiH3])[C@@H](O)F ([1,3] hydrogen shift): broken O1-H3; formed C2-H3; Ea = 168 ± 2 kJ/mol   ΔE = -80 ± 2 kJ/mol

N/C([OH:1])=[C:2](/[SiH3])C(O)F → NC(=[O:1])[C@H:2]([SiH3])[C@@H](O)F ([1,3] hydrogen shift): broken O1-H3; formed C2-H3; Ea = 170 ± 2 kJ/mol   ΔE = -68 ± 2 kJ/mol

O/C(=C(\[SiH3])[CH:2](F)[OH:3])[NH2:1] → OC(/C([SiH3])=[CH:2]\F)=[NH:1].[OH2:3] (loss of water): broken N1-H4, C2-O3; formed O3-H4; Ea = 172 ± 2 kJ/mol   ΔE = 65 ± 2 kJ/mol

---

C[C@@:1]1(F)[C:2](=O)[CH2:3][C@@H:4]1[SiH2]O → C/[C:1](F)=[CH:4]/[SiH2]O.O=[C:2]=[CH2:3] (retro-[2+2] cycloaddition): broken C1-C2, C3-C4; Ea = 208 ± 3 kJ/mol   ΔE = 83 ± 3 kJ/mol

C[C@]1(F)[C@@H]([SiH2][OH:3])C[C:1]1=[O:2] → C[C@]1(F)[C@@H]2C[C@@:1]1([OH:2])[O:3][SiH2]2 (rearrangement): broken O3-H4; formed C1-O3, O2-H4; Ea = 234 ± 3 kJ/mol   ΔE = 39 ± 3 kJ/mol

C[C@:1]1(F)[C@@H]([SiH2][OH:3])C[C:2]1=O → C[C@H:1](F)[C@@H]1C[C:2](=O)[O:3][SiH2]1 (rearrangement): broken C1-C2, O3-H4; formed C1-H4, C2-O3; Ea = 298 ± 3 kJ/mol   ΔE = -97 ± 3 kJ/mol

C[C@]1(F)[C@@H]([SiH2][OH:3])[CH2:2][C:1]1=O → C[C@]1(F)[C@H]([CH3:2])[SiH2][O:3][C:1]1=O (rearrangement): broken C1-C2, O3-H4; formed C1-O3, C2-H4; Ea = 300 ± 3 kJ/mol   ΔE = -88 ± 3 kJ/mol

C[C@:1]1(F)[C@@H]([SiH2:3]O)C[C:2]1=O → C[C@:1]1(F)[C@H](C[CH:2]=O)[Si@H:3]1O (rearrangement): broken C1-C2, Si3-H4; formed C1-Si3, C2-H4; Ea = 306 ± 3 kJ/mol   ΔE = 85 ± 3 kJ/mol

C[C@@]1(F)C(=O)C[C@@H:1]1[SiH2:2][OH:3] → CC1(F)C(=O)C[CH2:1]1.[SiH2:2]=[O:3] (fragmentation): broken C1-Si2, O3-H4; formed C1-H4; Ea = 311 ± 3 kJ/mol   ΔE = 191 ± 3 kJ/mol

---

N/[N:4]=[CH:3]/OC(=O)C([CH3:1])=[O:2] → N[NH:4][CH:3]1OC(=O)C(=[CH2:1])[O:2]1 (rearrangement): broken C1-H5; formed O2-C3, N4-H5; Ea = 177 ± 3 kJ/mol   ΔE = -16 ± 3 kJ/mol

CC(=O)C(=O)O/[CH:1]=N/[NH2:2] → CC(=O)C(=O)O[CH2:1]N=[NH:2] ([1,3] hydrogen shift): broken N2-H3; formed C1-H3; Ea = 284 ± 3 kJ/mol   ΔE = 13 ± 3 kJ/mol